Loss of isocyanic acid, calculated (electronic energies, gas phase; products apart; closed-shell steps only; machine-learned potential, ±0.7 kcal/mol)

(reaction energy, barrier; kcal/mol)
- C=C=CC(O)(CC)OC#N → C=C=C=C(O)CC.N=C=O: +4.8, 36.9
- CCN(C)CC(=N)O → N=C=O.[CH2-][NH+](C)CC: +63.5, 60.9
- C=C=CC(O)(CC)OC#N → C=C=CC(=O)CC.N=C=O: -15.1, 12.8
- CN(C#CCCl)OC=N → CN=C=CCCl.N=C=O: -59.5, 29.5
- NC(=O)C1CCCO1 → C1CCOC1.N=C=O: +21.2, 100.3
- C=C=CC(O)(CC)OC#N → C=C=C/C(O)=C/C.N=C=O: -5.8, 25.2